Calculated relative energies of isomers, kJ/mol (electronic energies, gas phase; best shapes found; ±1.4 kJ/mol)

| isomer | energy |
|---|---|
| C[C@H]1C=C[C@H](O)CC1 | 0 |
| C[C@@H]1CC[C@H]2O[C@H]2C1 | 42 |
| CCC(C)/C=C\C=O | 43 |
| C=CC(C)CCC=O | 52 |
| C=CC(O)C/C=C/C | 94 |

| isomer | energy |
|---|---|
| O=c1o[nH]nc1Cl | 0 |
| [O-]c1on[nH+]c1Cl | 38 |
| O=C=C(Cl)/N=[NH+]/[O-] | 176 |